Isomers, calculated energies in kcal/mol (gas phase, no zero-point energy; best shapes found; from a machine-learned potential, ±0.5 kcal/mol)

C=C1CNC(=N)C1  0.0
C=C(C)CNC#N  11.1
C=C(C)CN=C=N  15.3